Hydrogen shift, calculated barrier and reaction energy (gas phase, electronic energies; closed-shell steps only)

barrier, reaction energy in kcal/mol
- CB1CC(=N)NC(C)C1 → C[B-]1=CC(C)[NH2+]C(=N)C1: 57.9 ± 0.6, +39.7 ± 0.7
- N=C1CSNC[SiH2]1 → N=C1CS[NH2+]C[SiH-]1: 58.2 ± 0.5, +49.5 ± 0.5
- C=CC1=NN(C)C(C)(CO)C1 → C=CC1=CC(C)(CO)[NH+](C)[N-]1: 61.1 ± 0.8, +34.5 ± 0.8
- C=C1NNC=C1C → C=C1[N-][NH+]=CC1C: 62.4 ± 0.6, +15.1 ± 0.5
- O=C1C=C(F)SC1 → [O-]C1=C[S+]=C(F)C1: 68.6 ± 0.6, +38.7 ± 0.5
- C=Nc1c(C)s[nH]c1=O → C=NC1C([O-])=N[S+]=C1C: 70.5 ± 0.8, +31.1 ± 0.6
- Cc1cccc(O)c1C → CC1=C(C)C(=O)CC=C1: 71.2 ± 0.4, +16.9 ± 0.4
- SN1CCNNC1 → SN1C[CH-]N[NH2+]C1: 77.2 ± 0.5, +72.3 ± 0.5
- CC1=NC(=S)COCC1 → CC1=[NH+]C([S-])=COCC1: 77.3 ± 0.6, +19.9 ± 0.6
- C[C@H]1C(=O)N(C)C[C@H]1F → CC1=C([O-])[NH+](C)CC1F: 77.6 ± 0.6, +34.0 ± 0.6
- C=CC1C=C(c2ccc(N)cc2)C1 → C=CC1C=C(C2=CCC(=N)C=C2)C1: 80.9 ± 0.9, +26.8 ± 0.9
- CN1OC(F)NC1=O → C[NH+]1O[C-](F)NC1=O: 82.2 ± 0.7, +74.5 ± 0.6